Isomers by computed energy, kJ/mol (gas phase, electronic energies; best shapes found)

| isomer | energy |
|---|---|
| CC(=O)OCC(N)S(C)(=O)=O | 0 |
| C[C@@]1(O)N[C@@H](S(C)(=O)=O)CO1 | 40 ± 3 |
| CC(=O)OCC(N)=S(C)(=O)O | 192 ± 3 |
| C=S(=O)(O)C(N)COC(C)=O | 200 ± 3 |
| CC(=O)OCOS(C)(=O)=CN | 253 ± 3 |
| CC1(O)OCC(N)=S(C)(=O)O1 | 270 ± 3 |

| isomer | energy |
|---|---|
| C=C(CB(O)O)c1ccc(C#N)cc1 | 0 |
| N#Cc1ccc([C@@H]2C[C@H]2B(O)O)cc1 | 25 ± 4 |
| N#CC1=CC/C(=C\C=C\B(O)O)C=C1 | 119 ± 4 |

| isomer | energy |
|---|---|
| CCC(N)F | 0 |
| CC(F)CN | 30 ± 1 |
| CC(N)CF | 36 ± 1 |
| CC([NH3+])[CH-]F | 332 ± 1 |

| isomer | energy |
|---|---|
| CCC(C)(C)OCBr | 0 |
| COC(C)(C)CCBr | 11 ± 2 |
| COCC(C)(C)CBr | 11 ± 2 |
| COC(C)CCCBr | 14 ± 2 |